[1,3] shift of a group: 15 computed examples (gas phase, electronic energies; closed-shell steps only; from a machine-learned potential)

barrier in kcal/mol
- CC(N)(F)C=C=O → C/C(N)=C\C(=O)F: 22.5 ± 0.5
- CC1=C(C)C(Br)CO1 → CC1=CCOC1(C)Br: 22.9 ± 0.6
- CN(S)C(O)C=C=O → CN(S)C(=O)/C=C/O: 26.3 ± 0.6
- C=C(ON)ON=S → C=C(ON)SN=O: 35.9 ± 0.5
- CSC(=C=S)N=O → CSON=C=C=S: 43.0 ± 0.5
- CC1=C(P(C)S)C(Cl)CC1 → CP(S)C1=CCCC1(C)Cl: 45.3 ± 0.7
- C[SiH2]C(C)=C=O → CC#CO[SiH2]C: 48.1 ± 0.4
- [SiH3]/C=C1/NCSS1 → [SiH3]C1SCNC1=S: 54.5 ± 2.1
- CCC1=CC(F)N1 → CCC1(F)C=CN1: 58.1 ± 0.5
- C=C/C=C(/N)CS → C=CC(S)C(=C)N: 59.5 ± 2.1
- CC1(N)C=CC(=N)S1 → CC1([S-])C=CC(=N)[NH2+]1: 65.8 ± 0.6
- COC(=C=C(C)C)C=O → CC(C)=C(C)C(=O)C=O: 71.6 ± 0.4
- N#CC1=N[C@@H](O)[C@@H](Cl)C1 → N#C[C@]1(/N=C\O)C[C@@H]1Cl: 74.9 ± 2.1
- C=NC(O)(CN)CCC → CCC/C(CN)=N\CO: 75.4 ± 0.6
- CCC1(N(C)C(O)=S)CC1 → CCC1(S/C(O)=N/C)CC1: 79.2 ± 0.7